Easiest computed reactions found for O=[N+]([O-])C1CO1, by partner (electronic energies, gas phase; relative to the pair in contact; products in contact; machine-learned potential, ±3 kJ/mol)

barrier and reaction energy in kJ/mol
methanethiolate → CSCC=O.O=N[O-]   25   -184
cyanomethanide → N#CCCC=O.O=N[O-]   26   -278
nitronium → O=[N+]([O-])OCC1O[N+]1=O   160   124
bromide → O=CCBr.O=N[O-]   48   -23
fluoride → O=[N+]([O-])C(F)C[O-]   49   -29